Lowest calculated barriers found (electronic energies, gas phase; relative to separate molecules; machine-learned potential, ±1 kcal/mol)

{
  "reactant": "Cc1nnc[nH]c1=O.O=C=C1CCN1",
  "reactions_kcal_mol": [
    {
      "product": "Cc1nncnc1OC1(C=O)CCN1",
      "barrier": 19,
      "reaction_energy": -28,
      "type": "addition"
    },
    {
      "product": "C[C@@]12N=N[C@@H](NC1=O)C(=O)[C@@]21CCN1",
      "barrier": 26,
      "reaction_energy": -37,
      "type": "[4+2] cycloaddition"
    },
    {
      "product": "CC1=NN=CNC1(O)C(=O)C1=NCC1",
      "barrier": 27,
      "reaction_energy": -15,
      "type": "addition"
    },
    {
      "product": "CC1=NN=CNC1OC(=O)C1=CCN1",
      "barrier": 44,
      "reaction_energy": -18,
      "type": "addition"
    }
  ]
}